Calculated reactions, lowest barriers found (gas phase, electronic energies; products apart; machine-learned potential, ±1.8 kJ/mol)

Start: CC#CC(O)(O)CCC(=O)O

| product | barrier (kJ/mol) | reaction energy (kJ/mol) |
|---|---|---|
| CC#CC1(O)CCC(O)(O)O1 | 184 | 36 |
| CC#CC(=O)CCC(=O)O.O | 192 | 28 |
| C#CC.O=C(O)CCC(=O)O | 271 | 0 |
| CC#CC(O)(O)CC=C(O)O | 320 | 107 |
| CC1=CC(O)(O)CCC(=O)O1 | 339 | -72 |